Calculated reactions, lowest barriers found (electronic energies, gas phase; reactants and products apart)

Reactions of CCB1CO1.O=CCP

| product | barrier (eV) | reaction energy (eV) |
|---|---|---|
| CCB1OCC(CP)O1 | 0.46 ± 0.03 | -3.40 ± 0.03 |
| CCB=O.CPCC=O | 2.06 ± 0.09 | -2.00 ± 0.03 |
| CC(P)C=O.CCB=O | 2.33 ± 0.09 | -1.81 ± 0.03 |
| CCB1OC1C=O.CP | 3.64 ± 0.03 | -0.14 ± 0.03 |